Calculated start, saddle point and product (electronic energies, gas phase; ±2 kJ/mol)

O=C=C1NNC(O)O1 → N=C=O.N=CO.[C-]#[O+]

12
reactant, positions in Å
O -3.08 0.42 -1.20
C -2.00 0.11 -0.91
C -0.76 -0.38 -0.80
N -0.43 -1.39 0.13
N 0.60 -0.77 0.92
C 1.07 0.39 0.17
O 0.80 1.51 0.96
O 0.36 0.39 -1.06
H 0.01 -2.17 -0.36
H 0.15 -0.42 1.76
H 2.12 0.33 -0.09
H 1.25 2.27 0.59

12
transition state, 117 kJ/mol above the reactant
O -2.92 0.75 -0.89
C -1.91 0.24 -0.72
C -0.71 -0.46 -0.86
N -0.62 -1.55 -0.09
N 0.80 -0.77 1.05
C 1.14 0.35 0.37
O 0.63 1.51 0.87
O 0.34 0.21 -1.24
H 0.13 -2.14 -0.43
H 0.13 -0.52 1.77
H 2.13 0.41 -0.06
H 0.94 2.25 0.34

12
product, -242 kJ/mol relative to the reactant
O -1.37 2.58 -1.99
C -0.50 1.98 -1.57
C -0.83 -1.36 -2.04
N -0.60 -2.00 -1.05
N 0.05 -0.79 1.50
C 0.81 0.20 1.32
O 1.25 0.99 2.33
O -1.05 -0.85 -3.07
H -0.44 -1.66 -0.09
H -0.17 -0.92 2.48
H 1.13 0.47 0.32
H 1.82 1.67 1.97

Changing bonds at start, saddle and product (Å; atoms numbered as listed): C2-C3 1.33, 1.40, 3.39; N4-N5 1.44, 1.98, 2.89; C6-O8 1.42, 1.80, 4.88


C/C=N/SC(C)O → C/C=[NH+]/[S-].CC=O (loss of acetaldehyde)

16
reactant, positions in Å
C 1.76 2.11 -1.02
C 0.53 1.86 -0.22
N 0.24 0.68 0.18
S -1.16 0.46 1.11
C -1.04 -1.36 1.14
C -1.33 -1.95 -0.22
O 0.20 -1.77 1.64
H 2.41 2.82 -0.51
H 1.50 2.54 -1.99
H 2.30 1.18 -1.18
H -0.11 2.72 0.01
H -1.80 -1.65 1.87
H -2.33 -1.68 -0.55
H -0.61 -1.59 -0.94
H -1.25 -3.04 -0.16
H 0.86 -1.32 1.11

16
transition state, 77 kJ/mol above the reactant
C 2.18 1.84 -0.46
C 0.72 1.91 -0.15
N 0.09 0.88 0.26
S -1.53 0.66 0.63
C -0.98 -1.46 0.84
C -1.76 -2.11 -0.28
O 0.31 -1.44 0.75
H 2.73 2.59 0.11
H 2.34 2.04 -1.52
H 2.57 0.85 -0.22
H 0.18 2.84 -0.29
H -1.40 -1.59 1.84
H -2.82 -1.91 -0.19
H -1.40 -1.74 -1.24
H -1.59 -3.18 -0.23
H 0.54 -0.16 0.43

16
product, 52 kJ/mol relative to the reactant
C 2.09 1.98 -0.41
C 0.63 2.12 -0.16
N -0.08 1.12 0.25
S -1.73 1.04 0.59
C -0.76 -1.89 0.82
C -1.62 -2.41 -0.29
O 0.41 -1.57 0.67
H 2.66 2.69 0.19
H 2.31 2.18 -1.46
H 2.43 0.97 -0.17
H 0.12 3.06 -0.31
H -1.20 -1.89 1.83
H -2.65 -2.07 -0.15
H -1.24 -2.07 -1.25
H -1.60 -3.50 -0.25
H 0.41 0.24 0.39

Bond lengths, start to saddle to product (Å; atoms in order): S4-C5 1.82, 2.20, 3.11; O7-H16 0.96, 1.34, 1.83; N3-H16 2.30, 1.15, 1.03


C=NOC(C)SC#N → C=NOC(C)N=C=S ([1,3] shift of a group)

14
reactant, positions in Å
C -1.37 -2.08 -0.87
N -0.58 -1.41 -0.12
O -0.10 -0.29 -0.81
C 0.58 0.55 0.08
C 1.33 1.56 -0.74
S -0.57 1.49 1.18
C -0.80 0.36 2.42
N -0.97 -0.36 3.31
H -1.78 -2.98 -0.43
H -1.61 -1.77 -1.88
H 1.22 -0.04 0.74
H 1.89 2.24 -0.09
H 2.03 1.04 -1.39
H 0.65 2.14 -1.36

14
transition state, 154 kJ/mol above the reactant
C -1.70 -1.58 -0.67
N -0.46 -1.82 -0.57
O 0.25 -0.59 -1.07
C 0.92 -0.05 -0.17
C 1.64 1.19 -0.46
S -1.72 1.52 0.62
C -0.85 0.74 1.79
N -0.15 0.15 2.54
H -2.33 -2.39 -0.33
H -2.11 -0.64 -1.00
H 0.95 -0.51 0.82
H 1.31 1.92 0.28
H 2.71 1.01 -0.28
H 1.46 1.54 -1.46

14
product, -31 kJ/mol relative to the reactant
C -1.45 -1.96 -0.98
N -0.80 -1.42 -0.03
O 0.13 -0.50 -0.54
C 0.68 0.22 0.54
C 1.90 0.94 0.01
S -2.88 2.01 0.78
C -1.40 1.49 0.91
N -0.27 1.17 1.08
H -2.18 -2.70 -0.70
H -1.30 -1.69 -2.02
H 0.93 -0.48 1.34
H 2.34 1.54 0.81
H 2.62 0.22 -0.35
H 1.60 1.61 -0.80

Changing bonds at start, saddle and product (Å; atoms numbered as listed): C4-S6 1.85, 3.17, 4.00; C4-N8 3.70, 2.92, 1.44